Calculated reactions, lowest barriers found (gas phase, no zero-point energy; relative to separate molecules; from a machine-learned potential, ±0.6 kcal/mol)

**BC.C=C/C=C/C#N**
- CBCC/C=C/C#N: barrier -1 kcal/mol, energy change -30 kcal/mol  (addition)
- CBC(C#N)/C=C\C: barrier 20 kcal/mol, energy change -33 kcal/mol  (addition)
- CBC/C=C\CC#N: barrier 35 kcal/mol, energy change -30 kcal/mol
- CBC(C#N)/C=C/C: barrier 45 kcal/mol, energy change -33 kcal/mol  (addition)
- C=CC(BC)C=C=N: barrier 58 kcal/mol, energy change -4 kcal/mol  (addition)